Calculated reactions, lowest barriers found (gas phase, no zero-point energy; reactants and products apart; closed-shell steps only; machine-learned potential)

Start: CC(C)C1CC(=O)CCO1
1. C=CC(=O)CC(O)C(C)C; barrier 69.2 ± 0.4 kcal/mol; ΔE = 9.8 ± 0.4 kcal/mol
2. CC(C)C1C=C(O)CCO1; barrier 69.7 ± 0.4 kcal/mol; ΔE = 10.5 ± 0.4 kcal/mol  ([1,3] hydrogen shift)
3. CC(C)C1CC(O)=CCO1; barrier 70.0 ± 0.4 kcal/mol; ΔE = 10.1 ± 0.4 kcal/mol  ([1,3] hydrogen shift)
4. CC(C)=CCC(=O)CCO; barrier 73.4 ± 0.4 kcal/mol; ΔE = 10.1 ± 0.4 kcal/mol
5. C=COC(CC=O)C(C)C; barrier 77.9 ± 0.4 kcal/mol; ΔE = 24.1 ± 0.4 kcal/mol
6. C=C1CCOC(C(C)C)O1; barrier 81.7 ± 0.4 kcal/mol; ΔE = 14.5 ± 0.4 kcal/mol  ([1,3] shift of a group)
7. CCOC(C=C=O)C(C)C; barrier 91.8 ± 0.5 kcal/mol; ΔE = 23.8 ± 0.4 kcal/mol
8. CC(C)CCC(=O)CC=O; barrier 92.8 ± 2.1 kcal/mol; ΔE = 4.8 ± 0.4 kcal/mol
9. CC(C)C(C)OCC=C=O; barrier 93.8 ± 0.4 kcal/mol; ΔE = 26.0 ± 0.4 kcal/mol
10. CC(C)CC1OCCC1=O; barrier 103.8 ± 0.4 kcal/mol; ΔE = 4.0 ± 0.4 kcal/mol
Start: C=C1NOC(=C)C1(C)Cl
1. CC1(Cl)C(=N)CCC1=O; barrier 26.6 ± 2.1 kcal/mol; ΔE = -58.9 ± 0.6 kcal/mol  ([3,3] sigmatropic shift)
Start: CC(N)(O)C(=C=S)CN
1. CC(N)=O.NCC#CS; barrier 29.5 ± 0.6 kcal/mol; ΔE = 15.0 ± 0.6 kcal/mol
2. CC(=N)O.NCC#CS; barrier 36.1 ± 0.6 kcal/mol; ΔE = 25.6 ± 0.6 kcal/mol
3. CC(=O)C(=C=S)CN.N; barrier 42.7 ± 0.6 kcal/mol; ΔE = 2.7 ± 0.6 kcal/mol  (loss of ammonia)
4. C=N.CC(N)(O)C#CS; barrier 43.1 ± 0.6 kcal/mol; ΔE = 42.1 ± 0.6 kcal/mol
5. CC(=N)C(=C=S)CN.O; barrier 53.0 ± 0.6 kcal/mol; ΔE = 10.2 ± 0.6 kcal/mol  (loss of water)
6. C[C@]1(N)OC(=S)[C@@H]1CN; barrier 72.2 ± 0.6 kcal/mol; ΔE = -11.6 ± 0.6 kcal/mol
Start: CC1C=COC(=S)C1
1. CC1C=COC(S)=C1; barrier 58.8 ± 0.6 kcal/mol; ΔE = 8.8 ± 0.6 kcal/mol  ([1,3] hydrogen shift)
2. C=C/C=C\OC(=C)S; barrier 60.0 ± 0.6 kcal/mol; ΔE = 30.1 ± 0.6 kcal/mol
3. C/C(=C/C=O)CC=S; barrier 62.6 ± 0.6 kcal/mol; ΔE = 12.1 ± 0.6 kcal/mol
4. C/C=C\C=O.C=C=S; barrier 66.1 ± 0.6 kcal/mol; ΔE = 38.9 ± 0.6 kcal/mol  (retro-[4+2] cycloaddition)
5. CC(C=C=S)CC=O; barrier 66.4 ± 0.6 kcal/mol; ΔE = 16.8 ± 0.6 kcal/mol
6. C[C@]12C=CO[C@@]1(S)C2; barrier 74.2 ± 2.1 kcal/mol; ΔE = 19.2 ± 0.6 kcal/mol
7. CC(=S)/C(C)=C\C=O; barrier 80.8 ± 0.6 kcal/mol; ΔE = 9.3 ± 0.6 kcal/mol
8. CC(=S)C/C=C\C=O; barrier 83.1 ± 0.6 kcal/mol; ΔE = 11.9 ± 0.6 kcal/mol
Start: CN(C)C1OC=NC(=O)O1
1. CN(C)C=O.O=C=NC=O; barrier 8.6 ± 0.7 kcal/mol; ΔE = -3.4 ± 0.7 kcal/mol  (retro-[4+2] cycloaddition)
2. CN(C)/C=N\C(=O)OC=O; barrier 41.3 ± 0.7 kcal/mol; ΔE = -7.5 ± 0.7 kcal/mol
Start: S=C1NC1=S
1. N=C1SC1=S; barrier 14.8 ± 0.3 kcal/mol; ΔE = -12.9 ± 0.4 kcal/mol  ([1,3] shift of a group)
2. S=C1N=C1S; barrier 51.3 ± 0.5 kcal/mol; ΔE = -2.5 ± 0.3 kcal/mol  ([1,3] hydrogen shift)
Start: COC1CCN=C=C1C
1. C=C.CO/C=C(\C)C#N; barrier 21.3 ± 0.7 kcal/mol; ΔE = -19.4 ± 0.7 kcal/mol  (retro-[4+2] cycloaddition)
2. C=CC(OC)C(C)=C=N; barrier 54.3 ± 0.6 kcal/mol; ΔE = -12.7 ± 0.6 kcal/mol
3. COCC/C=C(/C)C#N; barrier 63.9 ± 0.7 kcal/mol; ΔE = -42.5 ± 0.6 kcal/mol
4. CC1=C=NCC=C1.CO; barrier 67.7 ± 0.6 kcal/mol; ΔE = 19.1 ± 0.6 kcal/mol  (loss of methanol)
Start: C/C(=C/NS)C(N)N
1. CC(/C=N/S)=C\N.N; barrier 30.9 ± 0.6 kcal/mol; ΔE = 2.2 ± 0.6 kcal/mol  (loss of ammonia)
2. CC(=C/N)/C=N/S.N; barrier 32.3 ± 0.6 kcal/mol; ΔE = 1.7 ± 0.6 kcal/mol  (loss of ammonia)
3. CC(C=N)=C(N)N.S; barrier 47.9 ± 0.6 kcal/mol; ΔE = -10.9 ± 0.6 kcal/mol  (loss of hydrogen sulfide)
4. C/C(C=N)=C/NS.N; barrier 50.5 ± 0.6 kcal/mol; ΔE = 5.0 ± 0.6 kcal/mol  (loss of ammonia)
5. CC(/C=[NH+]/[S-])C(N)N; barrier 51.6 ± 0.6 kcal/mol; ΔE = -0.9 ± 0.6 kcal/mol  ([1,4] hydrogen shift)
Start: C#CCN(C)N.C[C@H]1C(=S)[C@@H]1Cl
1. C=C(CN(C)N)SC1=C(Cl)C1C; barrier 39.3 ± 0.8 kcal/mol; ΔE = -23.5 ± 0.8 kcal/mol  (addition)
Start: CC(=O)CC(N)(O)ON
1. CC(=O)CC(N)=O.NO; barrier 32.7 ± 0.6 kcal/mol; ΔE = 1.1 ± 0.6 kcal/mol
2. C[C@]1(O)C[C@@](N)(O)ON1; barrier 38.8 ± 0.6 kcal/mol; ΔE = -4.2 ± 0.6 kcal/mol
3. CC(=O)CC(=O)ON.N; barrier 39.1 ± 0.6 kcal/mol; ΔE = 2.3 ± 0.6 kcal/mol  (loss of ammonia)
4. CC(=O)CC(=[NH2+])O[NH-].O; barrier 50.6 ± 0.6 kcal/mol; ΔE = 40.5 ± 0.6 kcal/mol  (loss of water)
5. CC(=O)CC(=N)ON.O; barrier 54.7 ± 0.6 kcal/mol; ΔE = 13.0 ± 0.6 kcal/mol  (loss of water)
Start: C=C[C@](S)(Br)[C@](O)(F)[C@@H](C)F
1. Br.C=CC(=S)[C@](O)(F)[C@@H](C)F; barrier 34.9 ± 0.8 kcal/mol; ΔE = 10.8 ± 0.8 kcal/mol  (loss of hydrogen bromide)
2. C=C[C@](S)(Br)C(=O)[C@@H](C)F.F; barrier 50.2 ± 0.8 kcal/mol; ΔE = 11.3 ± 0.8 kcal/mol  (loss of hydrogen fluoride)
3. C[C@@H](Br)C(=S)[C@](O)(F)[C@@H](C)F; barrier 53.4 ± 0.8 kcal/mol; ΔE = -6.6 ± 0.8 kcal/mol
4. C=C[C@@](O)(F)[C@@](S)(Br)C=C.F; barrier 59.9 ± 0.8 kcal/mol; ΔE = 14.7 ± 0.8 kcal/mol  (loss of hydrogen fluoride)
Start: CCCNC(C)(C)N
1. CC(C)=N.CCCN; barrier 54.5 ± 0.6 kcal/mol; ΔE = 13.5 ± 0.6 kcal/mol
2. C=C(C)NCCC.N; barrier 68.8 ± 0.6 kcal/mol; ΔE = 13.0 ± 0.6 kcal/mol  (loss of ammonia)
3. C.CCCNC(C)=N; barrier 81.0 ± 0.6 kcal/mol; ΔE = 3.3 ± 0.6 kcal/mol  (loss of methane)